[1,3] shift of a group, calculated barrier (gas phase, electronic energies; closed-shell steps only)

barrier in kcal/mol
CC1(C#N)OC1=S | CC1(C#N)SC1=O | 17.2 ± 0.5
CC(C)(C)/C=[NH+]\[B-](F)(F)F | CC(C)(C)C(F)NB(F)F | 39.1 ± 0.7
CC#CN(C)P | CN=C=C(C)P | 55.5 ± 2.0
C/C=C1\CC(=O)CO1 | CC1CC(=O)CC1=O | 56.7 ± 2.0
Br/C=C1/COCO1 | C=C1OCOC1Br | 72.3 ± 2.1
CCCO/C(C)=C(\C)OCC | CCCC(C)(OCC)C(C)=O | 73.8 ± 2.1